Computed reactions and barriers (electronic energies, gas phase; relative to the pair in contact; products in contact; closed-shell steps only)

reactant: FC(F)(F)c1ccc([CH:2]2C[O:1]2)cc1.[BH4-:3]
product: FC(F)(F)c1ccc([CH2:2]C[O-:1])cc1.[BH3:3]
bonds: broken O1-C2, B3-H4; formed C2-H4
barrier: 23 ± 1 kcal/mol
reaction energy: +7 ± 1 kcal/mol

reactant: FC(F)(F)[c:1]1ccc(C2CO2)c[cH:2]1.[BH4-:3]
product: FC(F)(F)[C@@:1]12C=CC([C@@H]3CO3)=C[C@@H:2]1[BH2-:3]2.[H:4][H:5]
bonds: broken B3-H4, B3-H5; formed C1-B3, C2-B3, H4-H5
barrier: 63 ± 1 kcal/mol
reaction energy: +20 ± 1 kcal/mol

reactant: FC(F)(F)c1cc[c:1](C2CO2)[cH:2]c1.[BH4-:3]
product: FC(F)(F)C1=C[C@@H:2]2[C@:1]([C@@H]3CO3)(C=C1)[BH2-:3]2.[H:4][H:5]
bonds: broken B3-H4, B3-H5; formed C1-B3, C2-B3, H4-H5
barrier: 63 ± 1 kcal/mol
reaction energy: +22 ± 1 kcal/mol

reactant: FC(F)(F)c1ccc([CH:3]2[CH2:1][O:2]2)cc1.[BH4-:4]
product: FC(F)(F)c1ccc([C:3](=[CH2:1])[OH:2])cc1.[BH4-:4]
bonds: broken C1-O2, C3-H5, B4-H6; formed O2-H6, H5-B4
barrier: 67 ± 2 kcal/mol
reaction energy: -22 ± 1 kcal/mol


reactant: N#CC1[CH2:1][O:2]1.[BH4-:3]
product: N#CC([CH3:1])[O-:2].[BH3:3]
bonds: broken C1-O2, B3-H4; formed C1-H4
barrier: 17 ± 1 kcal/mol
reaction energy: -6 ± 1 kcal/mol

reactant: N#C[CH:2]1C[O:1]1.[BH4-:3]
product: N#C[CH2:2]C[O-:1].[BH3:3]
bonds: broken O1-C2, B3-H4; formed C2-H4
barrier: 21 ± 1 kcal/mol
reaction energy: +3 ± 1 kcal/mol

reactant: N#C[CH:1]1[CH2:2][O:3]1.[BH4-:4]
product: N#C[CH:1]=[CH2:2].[OH:3][BH3-:4]
bonds: broken C1-O3, C2-O3, B4-H5; formed O3-B4, O3-H5
barrier: 36 ± 1 kcal/mol
reaction energy: -42 ± 1 kcal/mol


reactant: CN(C)[CH:2]1C[O:1]1.[BH4-:3]
product: CN(C)[CH2:2]C[O-:1].[BH3:3]
bonds: broken O1-C2, B3-H4; formed C2-H4
barrier: 17 ± 1 kcal/mol
reaction energy: +12 ± 1 kcal/mol

reactant: CN(C)C1[CH2:1][O:2]1.[BH4-:3]
product: CN(C)C([CH3:1])[O-:2].[BH3:3]
bonds: broken C1-O2, B3-H4; formed C1-H4
barrier: 18 ± 1 kcal/mol
reaction energy: 0 ± 1 kcal/mol


reactant: C1CC(C2[CH2:1][O:2]2)C1.[BH4-:3]
product: C1CC(C([CH3:1])[O-:2])C1.[BH3:3]
bonds: broken C1-O2, B3-H4; formed C1-H4
barrier: 20 ± 1 kcal/mol
reaction energy: +4 ± 1 kcal/mol

reactant: C1CC(C2[CH2:1][O:2]2)C1.[BH4-:3]
product: C1CC(C([CH2-:1])[OH:2])C1.[BH3:3]
bonds: broken C1-O2, B3-H4; formed O2-H4
barrier: 46 ± 1 kcal/mol
reaction energy: +37 ± 2 kcal/mol

reactant: C1CC([CH:3]2[CH2:1][O:2]2)C1.[BH4-:4]
product: C1CC(/[CH:3]=[CH:1]\[OH:2])C1.[BH4-:4]
bonds: broken C1-H5, O2-C3, B4-H6; formed O2-H6, H5-B4
barrier: 51 ± 1 kcal/mol
reaction energy: -22 ± 1 kcal/mol


reactant: Cc1ccc(C2[CH2:1][O:2]2)cc1.[Br-:3]
product: Cc1ccc(C([CH2:1][Br:3])[O-:2])cc1
bonds: broken C1-O2; formed C1-Br3
barrier: 56 ± 1 kcal/mol
reaction energy: +19 ± 1 kcal/mol

reactant: Cc1ccc([CH:3]2[CH2:1][O:2]2)cc1.[Br-:4]
product: Cc1ccc([CH:3]=[CH2:1])cc1.[O-:2][Br:4]
bonds: broken C1-O2, O2-C3; formed O2-Br4
barrier: 70 ± 1 kcal/mol
reaction energy: +51 ± 1 kcal/mol


reactant: FC(F)(F)[O:4][CH:3]1[CH2:1][O:2]1.[Br-:5]
product: FC(F)(F)[O-:4].[CH2:1]([CH:3]=[O:2])[Br:5]
bonds: broken C1-O2, C3-O4; formed C1-Br5
barrier: 12 ± 1 kcal/mol
reaction energy: -17 ± 1 kcal/mol

reactant: FC(F)(F)[O:2][CH:1]1CO1.[Br-:3]
product: C1O[CH:1]1[Br:3].FC(F)(F)[O-:2]
bonds: broken C1-O2; formed C1-Br3
barrier: 30 ± 1 kcal/mol
reaction energy: +8 ± 1 kcal/mol

reactant: FC(F)(F)[O:4][CH:3]1[CH2:1][O:2]1.[Br-:5]
product: FC(F)(F)[O-:4].[CH2:1]=[CH:3][O:2][Br:5]
bonds: broken C1-O2, C3-O4; formed O2-Br5
barrier: 52 ± 2 kcal/mol
reaction energy: +32 ± 1 kcal/mol


reactant: C1[O:1][CH2:2]1.[Br-:3]
product: C([O-:1])[CH2:2][Br:3]
bonds: broken O1-C2; formed C2-Br3
barrier: 65 ± 2 kcal/mol
reaction energy: +19 ± 1 kcal/mol

reactant: [Br-:4].[CH2:1]1[O:2][CH2:3]1
product: [CH2:1]=[CH2:3].[O-:2][Br:4]
bonds: broken C1-O2, O2-C3; formed O2-Br4
barrier: 69 ± 1 kcal/mol
reaction energy: +55 ± 1 kcal/mol


reactant: COc1ccc([CH:1]2[O:2][CH2:3]2)cc1.[Br-:4]
product: COc1ccc([CH:1]=[CH2:3])cc1.[O-:2][Br:4]
bonds: broken C1-O2, O2-C3; formed O2-Br4
barrier: 68 ± 1 kcal/mol
reaction energy: +48 ± 1 kcal/mol